[1,3] hydrogen shift, calculated (gas phase, electronic energies; closed-shell steps only; from a machine-learned potential, ±3 kJ/mol)

reaction energy, barrier in kJ/mol
NN/C(N=O)=C(/N)CC=O | NN/C(N=O)=C(N)\C=C/O | +12 | 107
CCC(S)=C=C=N | CCC(=S)C=C=N | -77 | 138
C/C(=C/O)C(C)N/N=N/S | C/C(=C/O)C(C)/N=N/NS | -2 | 177
C=C1C=C(N)OC(NO)=N1 | C=C1C=C(N)O/C(=N\O)N1 | -2 | 208
CNC1=NCCC1 | C/N=C1\CCCN1 | +13 | 223
CCNCCC(C)=S | CCNC/C=C(/C)S | +13 | 264
C#CC/C(Cl)=C(/N)C1C=CC1 | C#CC[C@H](Cl)C(=N)[C@@H]1C=CC1 | -4 | 270
C/N=N/[C@](C)(N)C(=N)[C@@H](C)S | C=NN[C@](C)(N)C(=N)[C@@H](C)S | +4 | 292
C=C(N)[C@H]1C[C@H]1C | [CH-]=C([NH3+])[C@H]1C[C@H]1C | +296 | 320
C=CC(OC/C=C\O)C(=C)C | C=C(C)/C(=C\C)OC/C=C\O | -15 | 372